Calculated barriers for different R in [R]C=CCCl with acetic acid (addition) (electronic energies, gas phase; relative to separate molecules; lowest routes found; from a machine-learned potential, ±3 kJ/mol)

R = fluoromethyl: CC(=O)O.FC/C=C/CCl → CC(=O)OC(CCl)CCF

R,barrier relative to R = H / kJ/mol,reaction energy / kJ/mol
trimethylsilyl,-17,-69
silyl,-6,-69
dihydroxyboryl,-5,-55
H,0,-78
fluoromethyl,1,-65
(R = H: 141 kJ/mol)